Calculated barriers (gas phase, electronic energies; relative to separate molecules; closed-shell steps only; machine-learned potential, ±0.8 kcal/mol)

product, barrier (kcal/mol)

C=CC1N[SiH2]1.CC(NS)SN
C[C@@H](NS)SN[C@@H](C)[C@H]1N[SiH2]1	55.6
C[C@H](NS)SNCC[C@@H]1N[SiH2]1	73.9